Ring closure (ring of 5), calculated barrier (electronic energies, gas phase; machine-learned potential)

barrier in kJ/mol
C=C(CC([O-])C(F)(F)F)C(=O)OC>>C=C1C[C@H](C(F)(F)F)O[C@]1([O-])OC  13 ± 4
C=C(CC([O-])C(C)C)C(=O)O>>CC(C)C1C/C(=C(/[O-])O)CO1  24 ± 2
C=C(C#N)CC[O-]>>N#C[C-]1CCOC1  32 ± 2
C#CC([O-])CC(=C)[N+](=O)[O-]>>C#CC1CC(=[N+]([O-])[O-])CO1  41 ± 3
C=C(CC[O-])OC(C)=O>>CC(=O)O[C-]1CCOC1  68 ± 2
C=C(CC[O-])c1ccncc1>>C1=CC(=C2CCOC2)C=C[N-]1  69 ± 3
C=C(Cl)CC[O-]>>Cl[C-]1CCOC1  72 ± 2
C=CC(=C)CC([O-])CC>>[CH2-]/C=C1\COC(CC)C1  73 ± 2
C=CC(=C)CC[O-]>>[CH2-]/C=C1\CCOC1  74 ± 1
C=C(CC[O-])C(F)F>>FC(F)[C-]1CCOC1  75 ± 2
C=C(CC([O-])C=O)c1ccc(N)cc1>>Nc1ccc([C-]2COC(C=O)C2)cc1  82 ± 4
C=C(Br)CC([O-])CC#N>>N#CCC1C[C-](Br)CO1  85 ± 3
C=CNC(=C=CS)/C=C/C>>C/C=C/C1=[NH+][CH-]C/C1=C\S  98 ± 3
C=CCC([O-])COC>>COCC1C[CH-]CO1  104 ± 2
C=CCC([O-])CC>>CCC1C[CH-]CO1  106 ± 1
C=CCC([O-])c1ccc(C)cc1>>Cc1ccc(C2C[CH-]CO2)cc1  108 ± 2
C=C(CC#N)CC([O-])C#CC>>CC#CC1C[C-](CC#N)CO1  108 ± 3
C=C(C)CC[O-]>>C[C-]1CCOC1  112 ± 1
C=C(CC([O-])N(C)C)SC>>CS[C-]1COC(N(C)C)C1  112 ± 3
C=CC([O-])CC(=C)C>>C=CC1C[C-](C)CO1  118 ± 1
C=C(CC[O-])OC>>CO[C-]1CCOC1  129 ± 1
C=CCC([O-])OC>>COC1C[CH-]CO1  132 ± 1
C=C(CC([O-])c1cccs1)C1CC1>>c1csc(C2C[C-](C3CC3)CO2)c1  139 ± 4
C=C(CO)CC([O-])c1ccccc1>>OC[C-]1COC(c2ccccc2)C1  146 ± 2
C=C(N)CC[O-]>>N[C-]1CCOC1  169 ± 2